Computed reactions and their energies (gas phase, no zero-point energy; products apart; closed-shell steps only; ±0.6 kcal/mol)

reaction, reaction energy (kcal/mol)
C=CC(SC#N)C(C)(C)C>>CC(C)(C)/C=C/CN=C=S  -4
C=CC(SC#N)C(C)(C)C>>C=C=CC(C)(C)C.N=C=S  +27
C=CC(SC#N)C(C)(C)C>>CC(C)(C)[C@@H]1C[C@H]1N=C=S  +2
C=CC(SC#N)C(C)(C)C>>C/C=C/SC#N.C=C(C)C  +24
C=CC(SC#N)C(C)(C)C>>C#N.C=CC(=S)C(C)(C)C  +21
C=CC(SC#N)C(C)(C)C>>C[C@@H]1CC(C)(C)[C@H]1SC#N  -2
C#C/C=C/C(O)CCl>>C#C/C=C/C(=C)O.Cl  +11
C#C/C=C/C(O)CCl>>C#C/C=C/C=C/Cl.O  +10
C#C/C=C/C(O)CCl>>C#CC[C@@H]1O[C@H]1CCl  +14
C#C/C=C/C(O)CCl>>C=C=C[C@@H]1O[C@H]1CCl  +13
C#C/C=C/C(O)CCl>>C#CC=C=CCCl.O  +28
C#C/C=C/C(O)CCl>>C=C=C/C=C(/O)CCl  -4
C#C/C=C/C(O)CCl>>C=C=C[C@@H]1[C@H](O)[C@H]1Cl  +12
CC(=O)N/C=C/C(O)CC(=O)O>>C/C(O)=N\C=C\C(O)CC(=O)O  +11
CC(=O)N/C=C/C(O)CC(=O)O>>CC(=O)N/C=C/C=O.CC(=O)O  +9
CC(=O)N/C=C/C(O)CC(=O)O>>C.O=C=N/C=C/C(O)CC(=O)O  +19
C=N/C=C/C(C)C(=O)O>>C[C@@H](C(=O)O)[C@@H]1C=NC1  +6
C=N/C=C/C(C)C(=O)O>>C=NC/C=C\C.O=C=O  0
C=N/C=C/C(C)C(=O)O>>C=[NH+][CH-]/C=C\C.O=C=O  +21
C=N/C=C/C(C)C(=O)O>>C=N/C=C/C(C)=C(O)O  +18
C=N/C=C/C(C)C(=O)O>>C=N/C=C/C(C)=C=O.O  +32
C=N/C=C/C(C)C(=O)O>>C=NC1=C[C@@H](C)[C@@H](O)O1  +13
C=CC(O)/C=C\Cl>>O[C@@H]1[C@@H]2C[C@H](Cl)[C@H]12  +7
C=CC(O)/C=C\Cl>>O[C@@H]1[C@@H]2C[C@@H](Cl)[C@H]12  +10
C=CC(O)/C=C\Cl>>C=C/C=C/C(O)Cl  -8
C=CC(O)/C=C\Cl>>C=C[C@@]1(O)C[C@@H]1Cl  +6
C=CC(O)/C=C\Cl>>C#C.O/C=C/CCl  +35
C=CC(O)/C=C\Cl>>C=CC=C=CCl.O  +22
C=CC(O)/C=C\Cl>>C=C[C@@H]1O[C@@H]1CCl  +8
C=CC(O)/C=C\Cl>>C=CC=O.C=CCl  +12
CC[C@@](F)(Cl)[C@@H]1[C@@H]([SiH3])N1O>>CC[C@@](F)(Cl)[C@@H]1C=N1.O[SiH3]  -31
CC[C@@](F)(Cl)[C@@H]1[C@@H]([SiH3])N1O>>C/C=C(\F)[C@@H]1[C@@H]([SiH3])N1O.Cl  +20
CC[C@@](F)(Cl)[C@@H]1[C@@H]([SiH3])N1O>>CCC(F)(Cl)/C=C/N(O)[SiH3]  -20
CC[C@@](F)(Cl)[C@@H]1[C@@H]([SiH3])N1O>>CCC(F)(Cl)C1C([SiH3])[NH+]1[O-]  +19
CC[C@@](F)(Cl)[C@@H]1[C@@H]([SiH3])N1O>>CC[C@@](F)(Cl)C1=N[C@@H]1[SiH3].O  -8
CC[C@@](F)(Cl)[C@@H]1[C@@H]([SiH3])N1O>>CC[C@@](F)(Cl)[C@H]1N=C1[SiH3].O  -16